Calculated reaction path (gas phase, electronic energies; machine-learned potential, ±1.8 kJ/mol)

CNC1=NCS1 → C=NC(=S)NC (ring opening)

Reactant (Å):
C 1.09 -0.86 -1.44
N 0.13 -1.18 -0.40
C -0.36 -0.17 0.35
N -0.26 1.10 0.14
C -1.08 1.49 1.29
S -1.36 -0.28 1.79
H 1.23 -1.72 -2.08
H 0.70 -0.03 -2.03
H 2.06 -0.55 -1.03
H 0.25 -2.06 0.08
H -0.54 2.05 2.04
H -2.01 1.98 1.01

Transition state (Å), 80 kJ/mol above it:
C 0.98 -0.81 -1.47
N 0.15 -1.16 -0.33
C -0.29 -0.24 0.53
N 0.03 1.04 0.44
C -0.87 1.67 1.20
S -1.28 -0.58 1.90
H 1.04 -1.66 -2.13
H 0.53 0.03 -2.00
H 1.98 -0.52 -1.15
H 0.07 -2.12 -0.06
H -0.55 2.50 1.83
H -1.93 1.63 0.96

Product (Å), at -22 kJ/mol:
C 0.95 -0.68 -1.36
N 0.10 -1.19 -0.30
C -0.37 -0.46 0.73
N 0.09 0.87 0.69
C -0.75 1.78 0.98
S -1.30 -1.09 1.94
H 1.10 -1.48 -2.08
H 0.48 0.16 -1.87
H 1.91 -0.36 -0.97
H -0.16 -2.16 -0.28
H -0.40 2.81 0.99
H -1.78 1.56 1.23

Bond lengths, start to saddle to product (Å; atoms in order): C5–S6 1.86, 2.40, 3.08